Calculated reactions, lowest barriers found (gas phase, no zero-point energy; reactants and products apart; closed-shell steps only)

reaction, barrier, reaction energy (kcal/mol)
O=CCP1SS1.OC=C=C1CN1 >> O/C=C(\C1=NC1)C(O)CP1SS1  9.2 ± 0.8  -41.6 ± 0.8
O=CCP1SS1.OC=C=C1CN1 >> O/C=C(/OCCP1SS1)C1=NC1  33.2 ± 0.8  -29.4 ± 0.8
CN(CN)C(O)=C=CO >> C#CC(=O)N(C)CN.O  23.0 ± 0.7  -6.6 ± 0.6
CN(CN)C(O)=C=CO >> C[NH+](CN)C(O)=C=C[O-]  29.7 ± 0.6  +24.3 ± 0.7
CN(C#N)PO.NCN=C=C=S >> CN(C#N)POC(S)=C=NCN  25.8 ± 2.2  -21.4 ± 2.2
CB(C)/C=C\O.SCC#CCl >> CB(C)C(C=O)/C(=C/Cl)CS  25.4 ± 0.8  -47.3 ± 0.8
CB(C)/C=C\O.SCC#CCl >> CB(C)C(CO)C(Cl)=C=CS  33.5 ± 0.8  -22.5 ± 0.8
CSC(N)Cl.N=C=C(O)F >> CSC(N)Cl.N=CC(=O)F  31.2 ± 0.7  -41.2 ± 0.7
CC[C@H]1C[C@H](S)C(C)(C)C1 >> CCC(CC=S)CC(C)C  71.5 ± 0.7  +17.9 ± 0.7
CC[C@H]1C[C@H](S)C(C)(C)C1 >> C/C=C\CC(C)(C)C(C)S  92.3 ± 2.1  +17.6 ± 0.7
N=C1C=CN1 >> N=C=CC=N  18.7 ± 0.4  -9.8 ± 0.3
FC1(Br)CCC12CC2 >> Br.FC1=CCC12CC2  48.4 ± 0.6  +27.4 ± 0.6
FC1(Br)CCC12CC2 >> BrC1=CCC12CC2.F  66.3 ± 0.6  +19.8 ± 0.6
FC1(Br)CCC12CC2 >> C=C(F)Br.C=C1CC1  80.2 ± 2.1  +39.9 ± 0.6
FC1(Br)CCC12CC2 >> CCC1(Br)CC=C1F  95.5 ± 0.7  -3.4 ± 0.6
N=CCC#CCO >> C#N.C=C=CCO  43.2 ± 0.5  +8.6 ± 0.5
N=CCC#CCO >> NC1CC1=C=CO  54.2 ± 0.5  +19.5 ± 0.5
N=CCC#CCO >> C=C=C=CC=N.O  68.4 ± 0.5  +14.3 ± 0.5
N=CCC#CCO >> C=C=C(C=N)CO  70.7 ± 0.5  -7.5 ± 0.5
N=CCC#CCO >> C=C=C(O)CC=N  72.0 ± 0.5  -4.3 ± 0.5
N=CCC#CCO >> N=CC/C=C1\CO1  82.5 ± 0.5  +6.2 ± 0.5
N=CCC#CCO >> C#N.CC#CCO  104.0 ± 2.1  +7.0 ± 0.5
C=CSC(O)S.CC(N)(F)NN >> C[C@H](S[C@@H](O)S)N(N)[C@](C)(N)F  49.1 ± 2.2  -20.9 ± 0.8
COC(N)=C=O.ClCN=C1CC1 >> COC(=N)C(=O)C1(NCCl)CC1  14.9 ± 0.9  -62.2 ± 0.9
C#COC(C)(C)C(C)(N)C=C >> C=C=O.C=CC(C)(N)C(=C)C  34.2 ± 0.8  -12.6 ± 0.8
C#COC(C)(C)C(C)(N)C=C >> C=CC1(C)NC(=C)OC1(C)C  64.9 ± 2.2  -44.9 ± 0.8
C#COC(C)(C)C(C)(N)C=C >> C#COC(C)(C)C(C)=N.C=C  103.5 ± 0.8  +17.8 ± 0.8